Isomers, calculated energies in kcal/mol (electronic energies, gas phase; best shapes found; ±0.4 kcal/mol)

isomer,energy
CC(O)C(=N)N,0.0
CC(O)=C(N)N,10.7
C/C(O)=C(\[NH-])[NH3+],55.6

isomer,energy
COc1cccc(CSC)c1,0.0
COC1=CCC=C2CSCC21,14.3
CO[C@@H]1C=C[C@H]2CSCC2=C1,20.6

isomer,energy
CC[C@@]1(O)C(N)=CN[C@@H]1[SiH3],0.0
CC[C@@]12O[C@]1(N)CN[C@@H]2[SiH3],7.5
CC[C@]1(O[SiH3])[CH-][NH+]=C[C@@H]1N,9.8

isomer,energy
CC1=CN=CC1,0.0
C=C1CC=NC1,5.9
C1=NC[C@@H]2C[C@H]12,11.6
C1=N[C@@H]2C[C@@H]2C1,11.9
[C-]#[N+]CC(=C)C,20.5
C=C1[CH-][NH+]=CC1,35.6
C=C1C[C]NC1,39.4
CC12C=CN1C2,52.4